Calculated reactions (gas phase, electronic energies; relative to separate molecules; closed-shell steps only; from a machine-learned potential)

**CC(C)(O)CC/C=C/F**
- CC1(C)CCC(CF)O1: barrier 61 ± 1 kcal/mol
- C=C(C)CC/C=C/F.O: barrier 70 ± 1 kcal/mol  (loss of water)
- CC(C)=CC/C=C/F.O: barrier 70 ± 1 kcal/mol  (loss of water)
- CC(C)(O)C[C@@H]1C[C@H]1F: barrier 79 ± 2 kcal/mol
- C.CC(=O)CC/C=C/F: barrier 87 ± 1 kcal/mol  (loss of methane)
- CC(C)=O.CC/C=C/F: barrier 88 ± 1 kcal/mol  (loss of acetone)
- C[C@@]1(O)CCC[C@@H](F)C1: barrier 113 ± 1 kcal/mol
**C/N=C1/NS1.CCOC(=N)N**
- CCOC(=N)NC1(NC)NS1: barrier 30 ± 1 kcal/mol  (addition)
- C=NC1(C(N)(N)OCC)NS1: barrier 45 ± 1 kcal/mol  (addition)
**NCCC(O)CF**
- C=C(O)CCN.F: barrier 66 ± 1 kcal/mol  (loss of hydrogen fluoride)
- C=CC(O)CF.N: barrier 68 ± 1 kcal/mol  (loss of ammonia)
- F.NCCCC=O: barrier 72 ± 1 kcal/mol  (loss of hydrogen fluoride)
- NC/C=C/CF.O: barrier 73 ± 1 kcal/mol  (loss of water)
- NCC/C=C\F.O: barrier 77 ± 1 kcal/mol  (loss of water)
- NCC/C=C/F.O: barrier 78 ± 1 kcal/mol  (loss of water)
- CCN.O=CCF: barrier 96 ± 1 kcal/mol
- C=N.CC(O)CF: barrier 108 ± 1 kcal/mol
- CF.NCCC=O: barrier 110 ± 1 kcal/mol  (loss of fluoromethane)